Hydrogen shift, calculated (gas phase, electronic energies; closed-shell steps only; from a machine-learned potential, ±0.03 eV)

(barrier, reaction energy; eV)
O=Cc1cnc[nH]1>>O/C=C1/C=NC=N1  1.23  0.70
F/C(Cl)=N\N=C1\CCNS1>>F/C(Cl)=N\[N-]C1=CCN[SH+]1  3.56  2.39
C=C(C)c1cnc[nH]1>>CC(C)=C1C=NC=N1  2.28  0.42
CCC1(F)[SiH2]CN1C>>CCC1(F)[SiH-]C[NH+]1C  2.54  1.42
COC1=NNCN1>>COC1=N[N-]C[NH2+]1  3.09  2.28
Cl/N=C1\C=CCCN1Cl>>Cl[N-]C1=CC=CC[NH+]1Cl  2.64  1.69
CCC1=C(N)N(C)CC1>>CCC1C[CH-][N+](C)=C1N  2.68  1.45
C=C1CCNC1(P)CC>>C=C1[CH-]C[NH2+]C1(P)CC  2.99  2.32
COC(=O)c1cnc[nH]1>>CO/C(O)=C1\C=NC=N1  1.38  1.14
CCC(O)N1CCNC1>>CCC(O)[NH+]1C[CH-]NC1  3.59  3.13
C=Cc1cnc[nH]1>>C/C=C1/C=NC=N1  2.41  0.47
N=C1N[SiH2]C1F>>[NH-]C1=C(F)[SiH2][NH2+]1  3.55  1.86